Calculated barriers (electronic energies, gas phase; from a machine-learned potential)

reaction, barrier (kJ/mol)
CNC[C@H](C)O[C@H](N)O >> CNCC(C)OC=O.N  171 ± 3
CNC[C@H](C)O[C@H](N)O >> CNCC(C)OC=N.O  195 ± 3
CNC[C@H](C)O[C@H](N)O >> CNCC(C)O.NC=O  319 ± 3
CNC[C@H](C)O[C@H](N)O >> C=N.CC(C)OC(N)O  398 ± 9
C=C(F)B(O)C1(S)CCO1 >> C=C(F)B1OC1(S)CCO  123 ± 3
C=C(F)B(O)C1(S)CCO1 >> C=C(F)B(O)C(=S)CCO  134 ± 3
C=C(F)B(O)C1(S)CCO1 >> C=C.C=C(F)B(O)C(=O)S  271 ± 3
C=C(F)B(O)C1(S)CCO1 >> C=C(F)B(O)C(=S)OCC  292 ± 3
C=C(F)B(O)C1(S)CCO1 >> C#CB(O)C1(S)CCO1.F  310 ± 3
CO[C@H]1[C@H](C)OSN1N >> CO[C@H](N=N)[C@H](C)[OH+][S-]  212 ± 3
CO[C@H]1[C@H](C)OSN1N >> CO[C@H](N=N)[C@H](C)OS  235 ± 9
CO[C@H]1[C@H](C)OSN1N >> C=CC(OC)N(N)SO  283 ± 3
C/C=C(/[C@H](C)N)[C@](C)(Cl)Br >> Br.C=C/C(=C(/C)Cl)C(C)N  146 ± 3
C/C=C(/[C@H](C)N)[C@](C)(Cl)Br >> C=C/C(=C(/C)Br)C(C)N.Cl  182 ± 3
C/C=C(/[C@H](C)N)[C@](C)(Cl)Br >> CC[C@@]1([C@](C)(Cl)Br)N[C@H]1C  316 ± 3
C/C=C(/[C@H](C)N)[C@](C)(Cl)Br >> C/C=C\C(C)(Cl)Br.CC=N  331 ± 3
CCC(F)=C=C(C)F >> CC#CC(F)(F)CC  225 ± 2
CCC(F)=C=C(C)F >> CC#C/C(F)=C/C.F  250 ± 2
CCC(F)=C=C(C)F >> C=C(F)C#CCC.F  251 ± 3
CCC(F)=C=C(C)F >> CC#C/C(F)=C\C.F  252 ± 2
CCC(F)=C=C(C)F >> C=C.CC(F)C#CF  282 ± 2
CCC(F)=C=C(C)F >> C=C=C=C(F)CC.F  284 ± 2
CCC(F)=C=C(C)F >> CC=C=C=C(C)F.F  285 ± 2
COC(O)O/C=N/N >> COC=O.NNC=O  65 ± 2
COC(O)O/C=N/N >> COC=O.N/N=C/O  140 ± 2
COC(O)O/C=N/N >> CO.N/N=C/OC=O  202 ± 2
COC(O)O/C=N/N >> COC(O)O/[C-]=N/[NH3+]  227 ± 2
COC(O)O/C=N/N >> CN(N)C=O.O=CO  289 ± 2